Lowest calculated barriers found (electronic energies, gas phase; products apart; closed-shell steps only)

CCC1(C#N)OCCCC1=S
* CC/C(C#N)=C(\S)CCC=O, activation energy 53.2 ± 0.8 kcal/mol, energy change -3.2 ± 0.8 kcal/mol
* C=C[C@]1(C#N)OCCC[C@H]1S, activation energy 61.7 ± 0.8 kcal/mol, energy change 5.5 ± 0.8 kcal/mol
* CCC(=C=N)C(=S)CCC=O, activation energy 62.6 ± 0.8 kcal/mol, energy change 13.3 ± 0.8 kcal/mol
* C=C.N=C=C1OCCCC1=S, activation energy 68.3 ± 0.8 kcal/mol, energy change 50.7 ± 0.8 kcal/mol
* C=CCC(=S)C(O)(C#N)CC, activation energy 82.3 ± 0.8 kcal/mol, energy change 11.8 ± 0.8 kcal/mol

* * *

COC(=C=S)N1[C@H](C)O[C@H]1N
* C/C=N/C(=C=S)OC.NC=O, activation energy 27.8 ± 0.8 kcal/mol, energy change -11.9 ± 0.8 kcal/mol
* C/C=N\C(=C=S)OC.NC=O, activation energy 32.1 ± 0.8 kcal/mol, energy change -7.6 ± 0.8 kcal/mol
* CO/C(C=S)=N\C(C)OC=N, activation energy 34.2 ± 0.8 kcal/mol, energy change -23.7 ± 0.8 kcal/mol
* CC=O.COC(=C=S)/N=C/N, activation energy 41.2 ± 0.8 kcal/mol, energy change -3.8 ± 0.8 kcal/mol
* C=COC(N)/N=C(/C=S)OC, activation energy 46.5 ± 0.8 kcal/mol, energy change -10.4 ± 0.8 kcal/mol
* C=O.C[C@@H]1O[C@@H](N)N1C#CS, activation energy 46.8 ± 0.8 kcal/mol, energy change 20.4 ± 0.8 kcal/mol

* * *

Br[C@H]1C[C@H]2CC=C1O2
* O=C1[C@@H](Br)C[C@H]2C[C@@H]12, activation energy 40.1 ± 2.1 kcal/mol, energy change -52.3 ± 0.6 kcal/mol
* Br[C@H]1C[C@@H]2O[C@]13C[C@@H]23, activation energy 60.6 ± 2.1 kcal/mol, energy change 16.1 ± 0.6 kcal/mol
* Br[C@H]1[C@H]2[C@H]3CC[C@]21O3, activation energy 66.5 ± 2.1 kcal/mol, energy change 19.6 ± 0.6 kcal/mol

* * *

BC[C@H]1C[C@@H]1C(C)C
* BCC/C=C/C(C)C, activation energy 73.2 ± 2.1 kcal/mol, energy change -5.4 ± 0.6 kcal/mol
* BCCCC=C(C)C, activation energy 77.5 ± 2.1 kcal/mol, energy change -6.4 ± 0.6 kcal/mol
* BC/C=C(/C)C(C)C, activation energy 78.1 ± 2.1 kcal/mol, energy change -6.3 ± 0.6 kcal/mol

* * *

C[C@H]1OCN2C[C@H]12
* C=[N+]1[CH-]C(C)OC1, activation energy 53.3 ± 0.5 kcal/mol, energy change 24.8 ± 0.5 kcal/mol
* CC1OC[NH+]2C[C-]12, activation energy 63.0 ± 0.5 kcal/mol, energy change 50.2 ± 0.5 kcal/mol
* C=CC1CN1CO, activation energy 70.8 ± 0.5 kcal/mol, energy change 14.3 ± 0.5 kcal/mol

* * *

CC1=C(C)NC(=O)C1
* CC1=C(C)N=C(O)C1, activation energy 52.9 ± 0.6 kcal/mol, energy change 11.5 ± 0.6 kcal/mol
* CC(=N)/C(C)=C\C=O, activation energy 58.6 ± 0.6 kcal/mol, energy change 31.6 ± 0.6 kcal/mol
* C=C(C)C(C)=N.[C-]#[O+], activation energy 63.5 ± 0.6 kcal/mol, energy change 30.5 ± 0.6 kcal/mol
* CC1=C(C)[NH2+]C([O-])=C1, activation energy 73.8 ± 0.6 kcal/mol, energy change 36.7 ± 0.6 kcal/mol
* CC1=NC(=O)CC1C, activation energy 80.1 ± 0.6 kcal/mol, energy change 4.6 ± 0.6 kcal/mol

* * *

FC1=CCC=C=N1
* C#C/N=C(/F)C=C, activation energy 24.7 ± 0.5 kcal/mol, energy change -12.6 ± 0.5 kcal/mol
* FC1=N[C]CC=C1, activation energy 39.8 ± 0.5 kcal/mol, energy change 9.4 ± 2.1 kcal/mol
* FC1=N[C]C=CC1, activation energy 45.8 ± 0.5 kcal/mol, energy change 5.7 ± 0.5 kcal/mol
* C#CF.C=CC#N, activation energy 52.6 ± 0.5 kcal/mol, energy change 14.1 ± 0.5 kcal/mol
* FC1=NC#CCC1, activation energy 57.5 ± 0.5 kcal/mol, energy change 16.3 ± 0.5 kcal/mol

* * *

N#CC1(F)NCCS1
* F.N#CC1=NCCS1, activation energy 38.0 ± 0.6 kcal/mol, energy change 2.1 ± 0.6 kcal/mol
* N#C/C(F)=N\CCS, activation energy 59.6 ± 0.6 kcal/mol, energy change 10.7 ± 0.6 kcal/mol
* N#C/C(F)=N/CCS, activation energy 60.3 ± 0.6 kcal/mol, energy change 11.2 ± 0.6 kcal/mol
* C=CSC(N)(F)C#N, activation energy 79.1 ± 0.6 kcal/mol, energy change 14.6 ± 0.6 kcal/mol
* C=CNC(F)(S)C#N, activation energy 82.3 ± 2.1 kcal/mol, energy change 17.8 ± 0.6 kcal/mol
* N#CC(=S)NCCF, activation energy 88.1 ± 0.6 kcal/mol, energy change 0.4 ± 0.6 kcal/mol
* C=NC(F)(C#N)SC, activation energy 99.6 ± 0.6 kcal/mol, energy change 18.7 ± 0.6 kcal/mol

* * *

ClP1C=CNCC1
* ClC1CP=CCN1, activation energy 72.6 ± 0.5 kcal/mol, energy change 24.8 ± 0.5 kcal/mol
* C1=CP=CCN1.Cl, activation energy 75.1 ± 0.5 kcal/mol, energy change 39.8 ± 0.5 kcal/mol
* C=CP(Cl)CC=N, activation energy 82.0 ± 0.5 kcal/mol, energy change 20.2 ± 0.5 kcal/mol
* C=N/C=C\P(C)Cl, activation energy 102.4 ± 0.5 kcal/mol, energy change 21.7 ± 0.5 kcal/mol

* * *

CO/C=C(/C)C=O
* C=C1[C@H](O)[C@H]1OC, activation energy 65.6 ± 2.0 kcal/mol, energy change 40.1 ± 0.3 kcal/mol
* C/C(=C/O)C1CO1, activation energy 68.1 ± 2.0 kcal/mol, energy change 11.2 ± 0.3 kcal/mol
* C.CC(=C=O)C=O, activation energy 70.6 ± 0.3 kcal/mol, energy change -1.9 ± 0.3 kcal/mol

* * *

BCN(C)CC(=C)O
* BCN=C.C=C(C)O, activation energy 61.9 ± 0.6 kcal/mol, energy change 15.3 ± 0.6 kcal/mol
* BCN(C)C.C=C=O, activation energy 93.9 ± 0.6 kcal/mol, energy change 20.0 ± 0.6 kcal/mol

* * *

CC1C=NN(CCN)CN1O
* CC1C=NN(CCN)C=N1.O, activation energy 54.2 ± 0.8 kcal/mol, energy change -35.2 ± 0.8 kcal/mol
* C[C@H]1[C@H]2NCCN(CN1O)N2, activation energy 67.8 ± 0.8 kcal/mol, energy change 1.6 ± 0.8 kcal/mol
* C=CN1CN(O)C(C)C=N1.N, activation energy 70.5 ± 0.8 kcal/mol, energy change 11.6 ± 0.8 kcal/mol
* CC(/C=N\NCCN)=[N+](\C)[O-], activation energy 99.7 ± 0.8 kcal/mol, energy change 5.7 ± 0.8 kcal/mol